Calculated reactions, lowest barriers found (gas phase, no zero-point energy; products apart; closed-shell steps only; ±0.7 kcal/mol)

product, barrier, reaction energy (kcal/mol)

Reactions of CC#CN1CCOC(Cl)N1Br
Br.CC#CN1CCOC(Cl)=N1	24.9	-6.7
C/C(Br)=[C-]/[N+]1=NC(Cl)OCC1	26.4	-2.6
CC=C=NCCO/C(Cl)=N/Br	49.1	-25.8


Reactions of C/C=C\C(=C=O)COCBr
C=C/C=C(\C=O)COCBr	31.0	-2.5
CC1C=C(COCBr)C1=O	32.0	-0.3
O=C1CCC=C1COCBr	69.0	-26.8


Reactions of C/C(N)=C(\Br)C(C)C
CC(=N)C(Br)=C(C)C.[H][H]	64.2	31.6
Br.CC(C)=C=C(C)N	65.3	30.8
C.C/C=C(\Br)C(C)=N	66.1	13.9
C=C([NH3+])[C-](Br)C(C)C	79.3	56.8